Easiest reactions found, calculated (electronic energies, gas phase; closed-shell steps only; machine-learned potential, ±0.7 kcal/mol)

**Br[SiH2]Cc1ccccc1**
  Br[SiH]1CC12C=CCC=C2   barrier 66.6 kcal/mol   ΔE = 46.2 kcal/mol
  C=C1C=CC([SiH2]Br)C=C1   barrier 84.4 kcal/mol   ΔE = 27.6 kcal/mol  ([1,5] shift of a group)
  Br[SiH2]C=C1C=CCC=C1   barrier 99.8 kcal/mol   ΔE = 27.5 kcal/mol  ([1,5] hydrogen shift)
  Br[SiH2]C[C@]12[C@@H]3[C@H]1C=C[C@@H]32   barrier 102.9 kcal/mol   ΔE = 74.1 kcal/mol